Lowest calculated barriers found (gas phase, no zero-point energy; closed-shell steps only; machine-learned potential)

Reactions of C=C1[C@H](C)C(=N)[C@H](N)[C@@H]1C
- C=CC(=C)C(C)/C(N)=C/N: activation energy 281 ± 3 kJ/mol; energy change 79 ± 3 kJ/mol
- C=C([C@@H](C)C=N)[C@H](C)C=N: activation energy 358 ± 9 kJ/mol; energy change 73 ± 3 kJ/mol

* * *

Reactions of O=C=C(Br)NC1CN1
- O=C1CN[C@H]2N[C@@]12Br: activation energy 141 ± 3 kJ/mol; energy change -112 ± 2 kJ/mol
- C=CNC(=O)C(=N)Br: activation energy 200 ± 9 kJ/mol; energy change -217 ± 2 kJ/mol
- [CH2-]/[NH+]=C\NC(Br)=C=O: activation energy 206 ± 2 kJ/mol; energy change 85 ± 2 kJ/mol
- NC/C=N/C(Br)=C=O: activation energy 213 ± 2 kJ/mol; energy change -87 ± 2 kJ/mol